Computed reactions and their energies (electronic energies, gas phase; products apart; ±0.6 kcal/mol)

**CP(C)n1cccc1**
1. CP(C)C1C=CC=N1; ΔE = 17.3 kcal/mol
2. C1=CN=CC1.C=PC; ΔE = 52.4 kcal/mol
3. C=PC.c1cc[nH]c1; ΔE = 35.8 kcal/mol